N#CCl with 4 partners: lowest calculated barriers found (electronic energies, gas phase; reactants and products apart; closed-shell steps only)

| partner | products | barrier (kcal/mol) | reaction energy (kcal/mol) |
|---|---|---|---|
| water | N=C(O)Cl | 53.0 ± 0.3 | -19.4 ± 0.3 |
| trimethylamine | CCl.CN(C)C#N | 55.4 ± 0.5 | -12.5 ± 0.5 |
| 1-methoxybutadiene | COC1C=CCC(Cl)=N1 | 21.4 ± 0.6 | -35.5 ± 0.7 |
| pyridine | ClC1=N[C@H]2C=C[C@@H]1C=N2 | 37.3 ± 0.7 | 6.6 ± 0.7 |